Isomers by computed energy, kJ/mol (electronic energies, gas phase; best shapes found)

CC1(CBr)OCCCO1  0
CC1(Br)COCCCO1  20 ± 3
C=CCOC(C)(O)CBr  33 ± 3
C=C(CBr)OCCCO  61 ± 3
C/C(=C\Br)OCCCO  64 ± 3

Nc1ccc(CON=O)cc1  0
N=C1C=CC(CON=O)=CC1  114 ± 3
C=C1C=CC(N)=CC1ON=O  119 ± 3

C=C/C(S)=N/NC  0
CNN1CCC1=S  3 ± 2
CNN1CC=C1S  112 ± 2

NC1=CC=CSC1  0
N=C1CC=CSC1  7 ± 2
CS/C=C\CC#N  25 ± 2
C/C=C\SCC#N  32 ± 2
CC(=N)/C=C\C=S  70 ± 2
C=C1CC(C=S)N1  134 ± 2
C1S[C@@H]2N[C@@]13C[C@@H]23  270 ± 2

CC1=N[C@@H](C(C)C)O[SiH2][C@H]1C  0
CC(/N=C/C(C)C)=C(\C)[SiH2]O  22 ± 3
CC(=N)C(C)[SiH2]OC=C(C)C  57 ± 3

C[C+](C)Cl  0
CC[CH+]Cl  60 ± 1
C[CH+]CCl  83 ± 1